Computed reactions and their energies (gas phase, no zero-point energy; machine-learned potential, ±0.6 kcal/mol)

Reactant: CC(=O)[NH2+]C1=CCC1
Product: C/C(O)=[NH+]/C1=CCC1
Reaction energy: -17.0 kcal/mol